Computed barriers and reaction energies (gas phase, no zero-point energy; products apart)

CC(O)=C=[C:1]=[C:2](O)C[SH:3] → CC(O)=C=[CH:1][C:2]1(O)C[S:3]1 (rearrangement): broken S3-H4; formed C1-H4, C2-S3; activation energy 156 ± 3 kJ/mol; ΔE -34 ± 3 kJ/mol

CC([OH:1])=[C:2]=C=C(O)CS → CC(=[O:1])[CH:2]=C=C(O)CS ([1,3] hydrogen shift): broken O1-H3; formed C2-H3; activation energy 196 ± 3 kJ/mol; ΔE -77 ± 3 kJ/mol

CC(O)=C=C=[C:1](O)C[SH:2] → CC(=[OH+])C#C[CH:1](O)C[S-:2] ([1,3] hydrogen shift): broken S2-H3; formed C1-H3; activation energy 212 ± 9 kJ/mol; ΔE 164 ± 9 kJ/mol

C[C:1](O)=C=C=C(O)[CH2:2][SH:3] → C[C:1](O)(C#CC(O)=[CH2:2])[SH:3] ([1,5] shift of a group): broken C2-S3; formed C1-S3; activation energy 223 ± 9 kJ/mol; ΔE -17 ± 3 kJ/mol

OC(=C=C=[C:2]([CH3:1])[OH:3])CS → OC(=C=C=[C:2]=[O:3])CS.[CH4:1] (loss of methane): broken C1-C2, O3-H4; formed C1-H4; activation energy 390 ± 3 kJ/mol; ΔE 76 ± 3 kJ/mol

CC(O)=C=C=[C:1]([OH:2])[CH2:3]S → CC(O)=C=C=[C:1]=[O:2].S[CH3:3] (loss of methanethiol): broken C1-C3, O2-H4; formed C3-H4; activation energy 399 ± 3 kJ/mol; ΔE 88 ± 3 kJ/mol